Computed reactions and their energies (electronic energies, gas phase; relative to separate molecules; products in contact; ±4 kJ/mol)

C/[N:1]=C\C(=O)Br.C[C@H]1C(=O)[C@H]1[SH:2]>>C/[NH+:1]=C\C(=O)Br.C[C@H]1C(=O)[C@H]1[S-:2]
broken S2–H3; formed N1–H3
reaction energy 39 kJ/mol

C[C@@H]1[C@H](S)[C:3]1=[O:4].O=C(Br)/[CH:2]=N\[CH3:1]>>C[C@@H]1[C@H](S)[C@@:3]1([C@@H:2](N=[CH2:1])C(=O)Br)[OH:4]
broken C1–H5; formed C2–C3, H5–O4
reaction energy -128 kJ/mol

C/N=C\[C:1](Br)=[O:2].C[C@H]1C(=[O:3])[C@H:4]1S>>C/N=C\[C@@:1](Br)([OH:2])[O:3]C1=[C:4](S)[C@H]1C
broken C4–H5; formed C1–O3, O2–H5
reaction energy 55 kJ/mol